Calculated reaction energies (gas phase, electronic energies; products apart; closed-shell steps only; machine-learned potential, ±0.6 kcal/mol)

COC1(OC)CCNN1

| product | reaction energy (kcal/mol) | kind |
|---|---|---|
| CO.COC1=NNCC1 | 8.7 | loss of methanol |
| CO.COC1=CCNN1 | 25.3 | loss of methanol |
| C=CC(NN)(OC)OC | 16.4 |  |
| COC(N)(CC=N)OC | -13.9 |  |

* * *

C=C(C)ON(C)C(=C)N

| product | reaction energy (kcal/mol) | kind |
|---|---|---|
| C/N=C(/N)CCC(C)=O | -58.6 | [3,3] sigmatropic shift |
| C=C(N)N(C)CC(C)=O | -44.5 | [1,3] shift of a group |
| C=NC(=C)N.CC(C)=O | -29.9 | loss of acetone |
| CN1OC(C)(C)CC1=N | -26.5 |  |
| C=C(C)ON(C)C(C)=N | -6.4 | [1,3] hydrogen shift |

* * *

C=C1CSCC(C)(C)C1(C)C

| product | reaction energy (kcal/mol) | kind |
|---|---|---|
| C=C(C)C(C)(C)C(C)(C)C=S | 21.1 |  |
| C=C(C)CSCC(C)=C(C)C | 15.4 |  |
| C=C(CSC=C(C)C)C(C)C | 14.6 |  |

* * *

CC(F)NOCN

| product | reaction energy (kcal/mol) | kind |
|---|---|---|
| C=CNOCN.F | 21.2 | loss of hydrogen fluoride |
| C/C=N\OCN.F | 5.0 | loss of hydrogen fluoride |
| C=N.CC(F)NO | 21.2 |  |
| CC(=N)F.NCO | -25.4 |  |